Computed reactions and their energies (electronic energies, gas phase; products apart; closed-shell steps only; ±4 kJ/mol)

From O=C(CCCO)Cc1cccs1
1. OCCC/C(O)=C\c1cccs1; reaction energy +35 kJ/mol  ([1,3] hydrogen shift)
2. OCCCC1=C[C@@H]2SC=C[C@@H]2O1; reaction energy +77 kJ/mol
3. C=O.CCC(=O)Cc1cccs1; reaction energy +77 kJ/mol  (loss of formaldehyde)
4. O=C(C=C=C/C=C\S)CCCO; reaction energy +187 kJ/mol
5. O=C1C[C@@H](CO)[C@H]2C=C[C@H](C1)S2; reaction energy +296 kJ/mol
6. C=C=CC(=S)CC(=O)CCCO; reaction energy +186 kJ/mol


From C#CC1(OCN)CO1
1. C=C=C1CO1.NC=O; reaction energy +15 kJ/mol
2. NCOC1=C=COC1; reaction energy -14 kJ/mol  ([1,3] shift of a group)
3. C1=CC2(CO2)OCN1; reaction energy -141 kJ/mol